Calculated relative energies of isomers, kcal/mol (electronic energies, gas phase; best shapes found)

isomer,energy
C[C@@H]1[C@H](F)[C@@H](N)O[C@H]1O,0.0
C[C@@H]1[C@H](F)[C@H](O)N[C@H]1O,1.6 ± 0.6
C[C@@H](C=O)[C@H](F)[C@@H](N)O,7.8 ± 0.6
C/C(=C\O)[C@H](F)[C@@H](N)O,14.2 ± 0.6

---

isomer,energy
F[C@H]1C[C@@](P)(Cl)C1,0.0
CC(P)(Cl)/C=C/F,0.2 ± 0.5
F[C@@H]1C[C@]1(P)CCl,6.6 ± 0.5

---

isomer,energy
C=C(C#N)OC(C)=S,0.0
C=C=C=NSC(C)=O,31.6 ± 0.6
C=C=C=NSC(=C)O,51.1 ± 0.6
C=C=C/N=[S+]\C(=C)[O-],69.5 ± 2.1

---

isomer,energy
C/C=C/C([SiH3])=C=O,0.0
C=C/C=C(/[SiH3])C=O,6.4 ± 0.5
CC/C=C(\[SiH2-])C#[O+],43.3 ± 2.1
C=CC1C(O)=C1[SiH3],43.5 ± 0.5